Loss of formaldehyde: 6 computed examples (gas phase, no zero-point energy; closed-shell steps only; ±0.6 kcal/mol)

barrier in kcal/mol
C#CN(OC)C(C)(C)C>>C=C=NC(C)(C)C.C=O  26.3
COS/C(=C/OCS[SiH3])CO>>C=O.OCC(=S)COCS[SiH3]  42.5
COC(C)(C)C#CN>>C=O.CC(C)=C=CN  46.4
C/C(Br)=C(\C=N)CCO>>C=C(C=N)C(C)Br.C=O  51.7
CC(F)C(Br)(C=O)C=O>>C=O.CC(F)C(Br)=C=O  73.7
C=C(C(C)=S)C(N)CO>>C=C(CN)C(C)=S.C=O  97.2